Computed reactions, easiest found (electronic energies, gas phase; relative to separate molecules; closed-shell steps only)

CC1=C(C=O)C(C)(C)OC1
→ C=C1COC(C)(C)/C1=C/O: activation energy 151 ± 2 kJ/mol; ΔE 53 ± 2 kJ/mol
→ CC(C)=C(C=O)C(C)C=O: activation energy 243 ± 2 kJ/mol; ΔE 26 ± 2 kJ/mol
→ C=C(C)/C(C=O)=C(/C)CO: activation energy 278 ± 2 kJ/mol; ΔE 75 ± 2 kJ/mol
→ CC1=C[OH+]C(C)(C)/C1=C/[O-]: activation energy 326 ± 2 kJ/mol; ΔE 253 ± 2 kJ/mol
→ C[C@@H]1CO[C@@]2(C)C[C@@]12C=O: activation energy 341 ± 2 kJ/mol; ΔE 55 ± 2 kJ/mol


CCC(C)Cl.OCC#CC=S
→ CCC(Cl)CC(=C=CS)CO: activation energy 245 ± 3 kJ/mol; ΔE -96 ± 3 kJ/mol
→ CC(Cl)CCC(=C=CS)CO: activation energy 261 ± 3 kJ/mol; ΔE -97 ± 3 kJ/mol


O=C1ON2CNN12.OCOC#CF
→ O=C=NN1CNC(F)([C]OCO)O1: activation energy 70 ± 4 kJ/mol; ΔE -299 ± 4 kJ/mol


CN1CNC(COCF)O1
→ C=NCNC(O)COCF: activation energy 255 ± 3 kJ/mol; ΔE -94 ± 3 kJ/mol
→ CN(O)CN/C=C\OCF: activation energy 269 ± 3 kJ/mol; ΔE 44 ± 3 kJ/mol
→ CN(O)C/N=C/COCF: activation energy 309 ± 3 kJ/mol; ΔE 38 ± 3 kJ/mol